Loss of hydrogen fluoride, calculated barrier (gas phase, no zero-point energy; closed-shell steps only; ±2 kJ/mol)

(barrier; kJ/mol)
CC1=C(CF)C1(C)F>>C=C1C(=C)C1(C)F.F  283
C=C=C1CC=CC1F>>C=C=C1C=CC=C1.F  235
OC(CCl)C1(F)CC1>>F.OC(CCl)C1=CC1  355
CC=C=C(C)C(F)(Cl)CN>>CC=C=C(C)/C(Cl)=C\N.F  296
O[C@@H](F)[C@@]1(F)CN=N1>>F.O=CC1(F)CN=N1  206
CC1=CC(O)(F)OC1>>Cc1coc(O)c1.F  183
CC[C@@](C)(F)C[C@H](C)CF>>CC/C(C)=C/C(C)CF.F  240
O=S(=O)(O)CCF>>C=CS(=O)(=O)O.F  269
CC1(F)N/C1=C/S>>C=C1N/C1=C/S.F  271
C=C(O)[C@@](C)(F)[C@H](C)CO>>C=C(O)C(=C)C(C)CO.F  188
FCCC(F)C=S>>F.FCCC=C=S  303
CCC(S)C(C)(F)F>>CC/C(S)=C(/C)F.F  274